Easiest computed reactions found for CN(C)/C=C/[N+](=O)[O-], by partner (electronic energies, gas phase; relative to separate molecules; products in contact)

| partner | products | barrier (kcal/mol) | reaction energy (kcal/mol) |
|---|---|---|---|
| dimethylborane | CB(C)C(CN(C)C)[N+](=O)[O-] | -0.8 ± 0.8 | -27.1 ± 0.8 |
| hydrogen fluoride | CN(C)C(F)/C=[N+](/[O-])O | 13.3 ± 0.7 | 8.0 ± 0.6 |
| methanethiol | CSC(/C=[N+](/[O-])O)N(C)C | 16.5 ± 0.7 | 0.1 ± 0.7 |
| formonitrile oxide | CN(C)/C=C/N([O-])OC=[N+]=O | 24.6 ± 0.8 | 23.8 ± 0.9 |
| methylamine | C=[NH2+].CN(C)/C=C/N([O-])O | 46.4 ± 2.1 | 45.5 ± 2.1 |